Calculated relative energies of isomers, kcal/mol (gas phase, no zero-point energy; best shapes found; ±0.7 kcal/mol)

CCN1CC(C)CC1=O < C=C(C)CC(=O)NCC < C=C(C)C/C(O)=N\CC < C=C(C)/C=C(/O)NCC
0, 13, 28, 38

C=C(C)C1NC(=O)NC1=O < C=C(C)CNC(=O)N=C=O < C=C(C)C(N=C=O)C(N)=O ≈ C=C(C)C1NC(=O)N=C1O < C=C(C)c1[nH]c(=O)[nH]c1O < C=C(C)C(N)C(=O)N=C=O
0, 15, 16, 16, 19, 26

CC(=O)CC(=O)NCCO < O=CCCC(=O)NCCO < O=C(/C=C\CO)NCCO < O=C(CC1CO1)NCCO < NCCOC(=O)CC1CO1 < [O-]/C(=C/C1CO1)[NH2+]CCO
0, 8, 21, 28, 35, 63

C=CCCC(=O)NCN < C=CCC/C(O)=N/CN < C=CC/C=C(\O)NCN < C=CCOC(=C)NCN
0, 13, 24, 34